O=CCO[N+](=O)[O-] with 6 partners: lowest calculated barriers found (electronic energies, gas phase; reactants and products apart; closed-shell steps only; from a machine-learned potential, ±3 kJ/mol)

- hydrogen sulfide → O=[N+]([O-])OCC(O)S (barrier 162 kJ/mol, reaction energy -57 kJ/mol)
- hydrogen cyanide → O=CCON1OC=NO1 (barrier 192 kJ/mol, reaction energy 105 kJ/mol)
- formaldehyde oxide → O=[N+]([O-])OCC1OCOO1 (barrier -37 kJ/mol, reaction energy -226 kJ/mol)
- hydrazoic acid → [N-]=[N+]=NC(O)CO[N+](=O)[O-] (barrier 100 kJ/mol, reaction energy -60 kJ/mol)
- boron trifluoride → O=CCOB(F)F.O=[N+]([O-])F (barrier 108 kJ/mol, reaction energy 69 kJ/mol)
- isoprene → C=CC1(C)CON(OCC=O)O1 (barrier 119 kJ/mol, reaction energy -29 kJ/mol)